Computed reactant, transition state and product (electronic energies, gas phase; ±0.6 kcal/mol)

FC(=S)C1CSC=C=N1 → C=CC(F)=S.N#CC=S (retro-[4+2] cycloaddition)

Reactant (Å):
F -1.79 -0.19 1.26
C -1.92 0.17 -0.02
S -3.30 0.71 -0.61
C -0.61 0.00 -0.74
C 0.43 1.00 -0.17
S 2.17 0.39 -0.15
C 1.80 -1.06 0.79
C 0.74 -1.55 0.17
N -0.15 -1.43 -0.67
H -0.79 0.18 -1.80
H 0.19 1.26 0.85
H 0.43 1.90 -0.79
H 2.10 -1.22 1.81

Transition state (Å), 13.2 kcal/mol above it:
F -1.27 0.19 1.47
C -1.75 0.23 0.21
S -3.33 0.09 -0.07
C -0.70 0.41 -0.75
C 0.50 1.15 -0.37
S 2.14 0.23 0.21
C 1.50 -1.21 0.82
C 0.59 -1.70 -0.06
N -0.20 -1.63 -0.95
H -1.01 0.43 -1.78
H 0.33 1.74 0.53
H 0.89 1.75 -1.18
H 1.59 -1.51 1.85

Product (Å), at -13.0 kcal/mol:
F -0.68 0.85 1.60
C -1.25 0.60 0.41
S -2.38 -0.55 0.27
C -0.72 1.43 -0.66
C 0.28 2.30 -0.47
S 2.13 -0.89 0.33
C 0.89 -1.87 0.64
C 0.43 -2.85 -0.29
N 0.04 -3.65 -1.05
H -1.18 1.28 -1.62
H 0.73 2.43 0.50
H 0.65 2.89 -1.29
H 0.34 -1.82 1.58

Changing bonds at start, saddle and product (Å; atoms numbered as listed): C4–N9 1.50, 2.11, 5.15; C5–S6 1.84, 1.96, 3.77